Calculated start, saddle point and product (electronic energies, gas phase; ±0.6 kcal/mol)

C=COCC(C)(N)N → C=COCC(C)=N.N (loss of ammonia)

Start (Å)
C -2.460 1.926 -0.361
C -2.000 1.301 0.724
O -0.919 0.492 0.815
C -0.203 0.274 -0.388
C 0.925 -0.713 -0.104
C 1.935 -0.107 0.855
N 1.572 -0.939 -1.384
N 0.443 -1.966 0.481
H -1.991 1.860 -1.330
H -3.344 2.534 -0.262
H -2.485 1.392 1.685
H -0.878 -0.144 -1.144
H 0.200 1.217 -0.763
H 2.334 0.819 0.445
H 1.467 0.104 1.816
H 2.750 -0.811 1.015
H 2.354 -1.569 -1.247
H 0.936 -1.405 -2.021
H -0.037 -1.768 1.351
H -0.247 -2.385 -0.134

Saddle point (Å), 57.1 kcal/mol above the start
C -2.570 1.754 -0.502
C -2.119 1.118 0.580
O -0.979 0.393 0.696
C -0.178 0.300 -0.474
C 1.066 -0.502 -0.169
C 1.920 0.123 0.917
N 1.825 -0.935 -1.284
N 0.638 -1.930 0.369
H -2.052 1.764 -1.446
H -3.501 2.291 -0.426
H -2.658 1.126 1.516
H -0.749 -0.184 -1.275
H 0.120 1.295 -0.811
H 2.295 1.076 0.549
H 1.365 0.289 1.840
H 2.781 -0.517 1.103
H 1.389 -2.176 -0.500
H 1.257 -0.877 -2.127
H 0.824 -2.136 1.347
H -0.326 -2.161 0.146

Product (Å), +10.4 kcal/mol from the start
C -2.252 2.859 -1.167
C -2.180 2.200 -0.009
O -1.333 1.195 0.322
C -0.427 0.794 -0.686
C 0.448 -0.309 -0.141
C 0.938 -0.152 1.261
N 0.801 -1.311 -0.845
N 2.361 -3.427 1.013
H -1.613 2.659 -2.012
H -2.991 3.637 -1.261
H -2.836 2.423 0.819
H -0.970 0.448 -1.571
H 0.203 1.643 -0.976
H 1.469 0.794 1.368
H 0.090 -0.115 1.944
H 1.595 -0.977 1.524
H 1.940 -2.910 0.247
H 0.373 -1.273 -1.770
H 3.085 -4.014 0.620
H 1.652 -4.052 1.371

Bond lengths, start to saddle to product (Å; atoms in order): C5-N8 1.46, 1.58, 3.84; N7-H17 1.01, 1.53, 2.25; N8-H17 2.61, 1.17, 1.02